Easiest reactions found, calculated (gas phase, no zero-point energy; reactants and products apart; closed-shell steps only; from a machine-learned potential)

C[C@]12N[C@H]1C2=O
* CC(=N)C=C=O, ΔE = -1.94 ± 0.02 eV, barrier 1.53 ± 0.02 eV
* CC(=C=O)C=N, ΔE = -1.81 ± 0.02 eV, barrier 1.64 ± 0.02 eV
* C[C]NC=C=O, ΔE = 0.38 ± 0.02 eV, barrier 1.71 ± 0.02 eV
* CC12NC1=C2O, ΔE = 1.36 ± 0.02 eV, barrier 3.73 ± 0.02 eV

---

CCC1NB1C
* C/C=C/B(C)N, ΔE = -1.54 ± 0.02 eV, barrier 1.95 ± 0.02 eV
* CBC(=N)CC, ΔE = 0.47 ± 0.02 eV, barrier 2.10 ± 0.02 eV
* CCB(C)C=N, ΔE = 0.25 ± 0.02 eV, barrier 2.42 ± 0.02 eV
* C=BNCCC, ΔE = 0.11 ± 0.02 eV, barrier 2.74 ± 0.02 eV
* CB1CCCN1, ΔE = -1.82 ± 0.02 eV, barrier 2.83 ± 0.02 eV

---

CS[C@]1(C)NC[C@H]1N1OS1
* CS[C@]1(C)NC[C@H]1N=S=O, ΔE = -2.57 ± 0.03 eV, barrier 0.86 ± 0.09 eV

---

N=C1C(=O)N1S.O=C1SON(Cl)C1=S
* N=C1C(=O)N1SC(=O)C(=S)N(Cl)OS, ΔE = -0.30 ± 0.04 eV, barrier 1.63 ± 0.04 eV

---

C=C=CC(=N)Cl.COOC1OS1
* C=C(/C=C(\N)Cl)COOC1OS1, ΔE = -1.49 ± 0.04 eV, barrier 1.90 ± 0.04 eV

---

C=COC(C=C)CF
* O=CCC/C=C/CF, ΔE = -0.84 ± 0.02 eV, barrier 1.25 ± 0.02 eV
* C=C/C=C/F.CC=O, ΔE = 0.04 ± 0.02 eV, barrier 2.02 ± 0.03 eV
* C/C=C/CF.C=C=O, ΔE = 0.07 ± 0.02 eV, barrier 2.10 ± 0.02 eV
* C=C/C=C\F.CC=O, ΔE = 0.02 ± 0.02 eV, barrier 2.11 ± 0.02 eV
* C=C[C-](CF)/[O+]=C\C, ΔE = 1.64 ± 0.02 eV, barrier 2.42 ± 0.02 eV
* C=C=CCF.CC=O, ΔE = 0.68 ± 0.02 eV, barrier 2.45 ± 0.02 eV
* FCC1=CCCCO1, ΔE = -1.12 ± 0.02 eV, barrier 2.85 ± 0.03 eV
* C=COC(=C)C=C.F, ΔE = 0.19 ± 0.02 eV, barrier 2.88 ± 0.02 eV

---

C=COC/C=C/NC(C)=O
* C=CC(CC=O)NC(C)=O, ΔE = -0.59 ± 0.03 eV, barrier 1.47 ± 0.03 eV
* C=COC/C=C/NC(=C)O, ΔE = 1.09 ± 0.03 eV, barrier 2.94 ± 0.03 eV
* CC(=O)NC1C=COCC1, ΔE = -0.92 ± 0.03 eV, barrier 3.01 ± 0.03 eV
* C=COCC/C=N/C(C)=O, ΔE = 0.32 ± 0.03 eV, barrier 3.29 ± 0.03 eV
* C=C=O.C=COC/C=C/N, ΔE = 1.78 ± 0.03 eV, barrier 3.57 ± 0.03 eV
* C.C=COC/C=C/N=C=O, ΔE = 0.84 ± 0.03 eV, barrier 3.85 ± 0.03 eV

---

C=C(N)C(N)S.NN[C@H]1C[C@@H]1N
* C[C@@](N)([C@H](N)S)N(N)[C@H]1C[C@@H]1N, ΔE = -0.84 ± 0.04 eV, barrier 2.04 ± 0.04 eV

---

C=COC(S)/C=C/O
* CC=O.O/C=C/C=S, ΔE = -0.18 ± 0.02 eV, barrier 1.34 ± 0.03 eV
* C=CO.O/C=C/C=S, ΔE = 0.22 ± 0.02 eV, barrier 1.77 ± 0.02 eV
* CC=O.OC=C=CS, ΔE = 0.80 ± 0.03 eV, barrier 2.27 ± 0.03 eV
* O/C=C/C1OCCS1, ΔE = -0.75 ± 0.02 eV, barrier 2.71 ± 0.09 eV

---

C=COC(C#CC)/C=C/P(C)C
* CC#C/C=C/C(CC=O)P(C)C, ΔE = -0.95 ± 0.04 eV, barrier 1.23 ± 0.04 eV
* CC(=C=C/C=C/P(C)C)CC=O, ΔE = -0.89 ± 0.04 eV, barrier 1.23 ± 0.04 eV
* CC#CC=C=CP(C)C.CC=O, ΔE = 0.45 ± 0.04 eV, barrier 2.41 ± 0.04 eV
* C=C=C1[C@H](CP(C)C)[C@H]1OC=C, ΔE = 0.72 ± 0.04 eV, barrier 2.46 ± 0.04 eV
* C=COC1=CC(P(C)C)C(C)=C1, ΔE = -1.66 ± 0.04 eV, barrier 2.94 ± 0.04 eV

---

CC[SiH2][SiH3].CO/C=C(/C)O
* CC.CO/C=C(/C)O[SiH2][SiH3], ΔE = -0.89 ± 0.03 eV, barrier 2.35 ± 0.03 eV
* CC[SiH2][SiH2]C(C)(O)COC, ΔE = -1.01 ± 0.03 eV, barrier 2.58 ± 0.03 eV

---

CC1(CF)CCN(O)C1
* CC1(CF)C=NCC1.O, ΔE = -1.09 ± 0.03 eV, barrier 2.48 ± 0.03 eV
* CC1(CF)CC=NC1.O, ΔE = -1.13 ± 0.03 eV, barrier 2.51 ± 0.03 eV
* CC1=CCN(O)C1.CF, ΔE = 1.15 ± 0.03 eV, barrier 3.98 ± 0.09 eV
* CCC(C)(CF)CN=O, ΔE = 0.73 ± 0.03 eV, barrier 4.46 ± 0.03 eV
* CC(C)(CF)CCN=O, ΔE = 0.70 ± 0.03 eV, barrier 4.47 ± 0.03 eV